Easiest reactions found, calculated (gas phase, no zero-point energy; products apart; from a machine-learned potential, ±0.6 kcal/mol)

C=CC(C#N)OC=N
  N#C/C=C\CNC=O   ΔE = -22.6 kcal/mol; barrier 37.9 kcal/mol
  C/C=C/C#N.N=C=O   ΔE = -17.6 kcal/mol; barrier 51.6 kcal/mol
  N#C/C=C/CNC=O   ΔE = -21.8 kcal/mol; barrier 60.4 kcal/mol
  C=CC=C=N.N=C=O   ΔE = 8.5 kcal/mol; barrier 63.4 kcal/mol
  C=CC1OC=NC1=N   ΔE = -9.3 kcal/mol; barrier 66.0 kcal/mol
  C=CC(O)C#N.[C-]#[NH+]   ΔE = 26.5 kcal/mol; barrier 72.7 kcal/mol
  C#C.N=C=COC=N   ΔE = 68.3 kcal/mol; barrier 86.3 kcal/mol